Calculated reactions, lowest barriers found (gas phase, electronic energies; reactants and products apart; closed-shell steps only; machine-learned potential)

Reactions of CC(C)C1(O)CO1

| product | barrier (kcal/mol) | reaction energy (kcal/mol) | kind |
|---|---|---|---|
| CC(C)C(=O)CO | 37.4 ± 0.3 | -19.9 ± 0.3 |  |
| CC(C)C(O)C=O | 46.5 ± 0.3 | -16.1 ± 0.3 |  |
| COC(=O)C(C)C | 61.5 ± 0.3 | -29.2 ± 0.3 |  |


Reactions of CC(C)C/C=C/C(C)(C)CF

| product | barrier (kcal/mol) | reaction energy (kcal/mol) | kind |
|---|---|---|---|
| C=CC.C=CCC(C)(C)CF | 62.3 ± 0.8 | 26.2 ± 0.8 | loss of propene |


Reactions of CC(C)C(F)=S.N=CC(N)Cl

| product | barrier (kcal/mol) | reaction energy (kcal/mol) | kind |
|---|---|---|---|
| CC(C)C(=S)NC(Cl)C=N.F | 34.3 ± 0.8 | -17.8 ± 0.8 |  |
| CC(C)C(F)SN/C=C(\N)Cl | 39.3 ± 0.8 | -3.8 ± 0.8 | addition |
| CC(C)=C(F)SNCC(N)Cl | 41.5 ± 0.8 | -3.7 ± 0.8 | addition |
| CC(C)[C@H](F)S/N=C/[C@H](N)Cl | 56.4 ± 0.8 | -8.0 ± 0.8 | addition |


Reactions of CC1O/C1=N/C(=C=C=O)CP

| product | barrier (kcal/mol) | reaction energy (kcal/mol) | kind |
|---|---|---|---|
| CC1C(=O)N=C(CP)C1=C=O | 6.9 ± 0.8 | -64.5 ± 0.8 | [1,5] shift of a group |
| C[C@H]1O[C@]12N=C(CP)C2=C=O | 20.3 ± 0.8 | -4.0 ± 0.8 | ring closure (ring of 4) |


Reactions of CCC(C)(N=O)PC

| product | barrier (kcal/mol) | reaction energy (kcal/mol) | kind |
|---|---|---|---|
| CCC1(C)[NH+]([O-])P1C | 30.5 ± 0.6 | 9.7 ± 0.6 |  |
| C=P.CC/C(C)=N/O | 38.2 ± 0.6 | 13.0 ± 0.6 |  |
| CCC(C)P(C)N=O | 58.3 ± 0.6 | -1.7 ± 2.1 |  |


Reactions of CCOC(N)(C=N)CC

| product | barrier (kcal/mol) | reaction energy (kcal/mol) | kind |
|---|---|---|---|
| CCC(N)=C=N.CCO | 69.7 ± 0.7 | 30.8 ± 0.6 | loss of ethanol |
| CC[C@]1(N)OCC[C@@H]1N | 74.6 ± 2.1 | -12.9 ± 0.6 |  |
| CCOC(=C=N)CC.N | 85.4 ± 0.7 | 30.4 ± 0.6 | loss of ammonia |
| C=N.CCOC(=N)CC | 86.3 ± 0.7 | 12.7 ± 0.6 |  |
| CC.CCOC(=N)C=N | 97.6 ± 0.6 | 8.5 ± 0.6 | loss of ethane |


Reactions of ClC1=NCCC(C2(Cl)CC2)O1

| product | barrier (kcal/mol) | reaction energy (kcal/mol) | kind |
|---|---|---|---|
| C=CC1(Cl)CC1.C=NC(=O)Cl | 43.8 ± 0.8 | 28.5 ± 0.8 | retro-[4+2] cycloaddition |
| O/C(Cl)=N\C/C=C/C1(Cl)CC1 | 63.0 ± 0.8 | 14.1 ± 0.8 |  |
| Cl/C1=C/CC/N=C(/Cl)OCC1 | 70.0 ± 0.8 | -0.4 ± 0.8 |  |
| O=C(Cl)NC/C=C\C1(Cl)CC1 | 71.8 ± 0.8 | -6.0 ± 0.8 |  |
| C=NC(Cl)OC(=C)C1(Cl)CC1 | 100.6 ± 0.8 | 29.2 ± 0.8 |  |
| O[C@H]1CCN=C(Cl)[C@@H]2C[C@]12Cl | 103.0 ± 0.8 | -0.3 ± 0.8 |  |


Reactions of C=C=C=N[S+](N)[BH2-]N=C=O

| product | barrier (kcal/mol) | reaction energy (kcal/mol) | kind |
|---|---|---|---|
| C=CC#N.NSBN=C=O | 17.0 ± 0.7 | -52.4 ± 0.7 |  |
| C=C=C[N-][S+](N)/[BH-]=N\C#[O+] | 28.7 ± 0.7 | 7.7 ± 0.7 | [1,4] hydrogen shift |
| CC(BN=C=O)=C=NSN | 43.0 ± 0.7 | -44.3 ± 0.7 |  |
| N[S+]1[BH2-]N=C2OCC#CN21 | 60.4 ± 0.7 | 53.1 ± 0.7 |  |